Isomers, calculated energies in kJ/mol (gas phase, no zero-point energy; best shapes found; ±3 kJ/mol)

CS[C@H]1OC=NO[C@@H]1Cl < CS/C=C(\Cl)ONC=O < CS[C@H]1O[C]NO[C@@H]1Cl < CS/C(=C\Cl)OCN=O
0, 29, 134, 140